Hydrogen shift, calculated barrier and reaction energy (gas phase, no zero-point energy; closed-shell steps only)

barrier, reaction energy in kcal/mol
OC1=CN2CCC(=C1)C2 → OC1C=C2[CH-][N+](=C1)CC2: 65 ± 1, 63 ± 2
COC1=CN(C)CN1C → COC1=[N+](C)[CH-]N(C)C1: 62 ± 1, 31 ± 1
N[C@H]1CO[C@](O)(F)C1=O → NC1=C([O-])C(O)(F)[OH+]C1: 72 ± 1, 56 ± 1
SCC1=NCCN1 → SCC1=[NH+][CH-]CN1: 74 ± 1, 47 ± 1
CC1=C(C)C(C)CO1 → CC1=C(C)[C-](C)C[OH+]1: 85 ± 1, 78 ± 1
SCC1=NCCN1 → SCC1=N[CH-]C[NH2+]1: 74 ± 1, 56 ± 1
C[C@H]1C[C@@H](Cl)BCN1C → CC1=[N+](C)C[BH2-]C(Cl)C1: 32 ± 1, 10 ± 1
CC1(S)NNCOC1=S → CC1(S)[NH2+]N[CH-]OC1=S: 74 ± 1, 67 ± 1
C1=C[C@H]2C[C@H](N2)PN1 → C1=C[C@H]2C[C@H]([NH2+]2)P[N-]1: 35 ± 1, 33 ± 1
C[C@]12CO[C@H]1CCN2 → C[C@]12[CH-]O[C@H]1CC[NH2+]2: 77 ± 1, 72 ± 1